Loss of methanol: 10 computed examples (gas phase, electronic energies; products apart; closed-shell steps only; from a machine-learned potential)

(reaction energy, barrier; kJ/mol)
C=COC(/C=C/COC)OC | C=C=CC(OC)OC=C.CO | 114 ± 2 | 344 ± 2
COC1(Cl)CC=C(N)N1 | CO.NC1=CCC(Cl)=N1 | 63 ± 3 | 246 ± 3
CO[C@H](C)[C@]1(O)CO1 | C=CC1(O)CO1.CO | 82 ± 1 | 301 ± 1
COC(N)(O)C1CC1 | CO.NC(=O)C1CC1 | -15 ± 2 | 142 ± 2
C/C=C(\C)CC(OC)OC | C/C=C(C)/C=C/OC.CO | 67 ± 2 | 290 ± 2
COC(=N)C=O | CO.N#CC=O | 87 ± 2 | 283 ± 2
C=COC(C=C)OC | C=C=COC=C.CO | 144 ± 1 | 335 ± 1
O=N[C@](O)(Br)[C@H](O)CO | CO.O=CC(O)(Br)N=O | 106 ± 3 | 451 ± 3
COC1(O)C(=O)NC1(C)C | CC1(C)NC(=O)C1=O.CO | 61 ± 3 | 185 ± 3
C#CO/C(N)=C(/N)OC | C#COC(N)=C=N.CO | 146 ± 3 | 255 ± 3